Lowest calculated barriers found (gas phase, no zero-point energy; reactants and products apart; closed-shell steps only)

{"reactant": "CCC(C)(N)NNCS", "reactions_ev": [{"product": "CCC(C)(N)N[NH2+]C[S-]", "barrier": 1.36, "reaction_energy": 0.63, "error": 0.03, "type": "[1,3] hydrogen shift"}, {"product": "C=NNC(C)(N)CC.S", "barrier": 1.79, "reaction_energy": 0.39, "error": 0.03, "type": "loss of hydrogen sulfide"}, {"product": "CCC(C)(N)[NH2+]N[CH-]S", "barrier": 2.57, "reaction_energy": 2.47, "error": 0.03, "type": "[1,3] hydrogen shift"}, {"product": "CCC(C)=N.NNCS", "barrier": 2.64, "reaction_energy": 0.58, "error": 0.03}, {"product": "CCC(C)(N)N1CN1.S", "barrier": 2.73, "reaction_energy": 1.01, "error": 0.03, "type": "loss of hydrogen sulfide"}]}

{"reactant": "O=C(O)C[CH+]C1CC1", "reactions_ev": [{"product": "[O+]#CCC(O)C1CC1", "barrier": 0.8, "reaction_energy": 0.42, "error": 0.01, "type": "[1,3] shift of a group"}, {"product": "OC(=[OH+])CC=C1CC1", "barrier": 1.01, "reaction_energy": 0.3, "error": 0.01, "type": "[1,5] hydrogen shift"}, {"product": "C/C=C\\[CH+]CC(=O)O", "barrier": 1.5, "reaction_energy": -0.26, "error": 0.02}, {"product": "OC(=[OH+])/C=C/C1CC1", "barrier": 1.72, "reaction_energy": -0.41, "error": 0.01, "type": "[1,3] hydrogen shift"}]}

{"reactant": "CN1BCC1.S=NC1=C2CC21", "reactions_ev": [{"product": "CN1CC[BH-]1C12CC1C2=[N+]=S", "barrier": 0.0, "reaction_energy": -0.77, "error": 0.09, "type": "addition"}, {"product": "CN1[BH-]=S(#[N+]C2=C3CC32)CC1", "barrier": 0.61, "reaction_energy": -2.04, "error": 0.09}]}

{"reactant": "CNC1CP1", "reactions_ev": [{"product": "C/N=C/CP", "barrier": 1.49, "reaction_energy": -0.24, "error": 0.09}, {"product": "C/N=C/PC", "barrier": 2.21, "reaction_energy": -0.3, "error": 0.09}, {"product": "CNCC=P", "barrier": 2.34, "reaction_energy": 0.18, "error": 0.02}, {"product": "C=C(P)NC", "barrier": 2.38, "reaction_energy": -0.04, "error": 0.09}]}

{"reactant": "C=CC(=C=CC)ONC", "reactions_ev": [{"product": "C=CC(=O)/C=C/C.C=N", "barrier": 1.13, "reaction_energy": -1.9, "error": 0.03}, {"product": "C=CC(=O)/C=C\\C.C=N", "barrier": 1.24, "reaction_energy": -1.81, "error": 0.03}, {"product": "C=CC#CCC.CN=O", "barrier": 1.89, "reaction_energy": 0.74, "error": 0.03}, {"product": "CC#C/C(=C\\C)ONC", "barrier": 1.94, "reaction_energy": -0.18, "error": 0.03, "type": "[1,5] hydrogen shift"}]}

{"reactant": "C=C(SC)SC(C)Br", "reactions_ev": [{"product": "Br.C=CSC(=C)SC", "barrier": 1.76, "reaction_energy": 0.96, "error": 0.03, "type": "loss of hydrogen bromide"}, {"product": "C=CBr.CSC(C)=S", "barrier": 1.99, "reaction_energy": 0.64, "error": 0.03}, {"product": "[CH2-]/[S+]=C(\\C)SC(C)Br", "barrier": 2.31, "reaction_energy": 1.27, "error": 0.03, "type": "[1,4] hydrogen shift"}, {"product": "C=C(Br)SC.CC=S", "barrier": 3.06, "reaction_energy": 1.09, "error": 0.09}, {"product": "C#CSC.CC(S)Br", "barrier": 3.3, "reaction_energy": 1.74, "error": 0.02}, {"product": "C#CSC(C)Br.CS", "barrier": 3.71, "reaction_energy": 1.76, "error": 0.09, "type": "loss of methanethiol"}]}

{"reactant": "C[C@H]1[C@H]2C[C@H]2C[C@@H]1C", "reactions_ev": [{"product": "CC1=C[C@H](C)[C@@H](C)C1", "barrier": 2.79, "reaction_energy": -0.59, "error": 0.09}, {"product": "C=C1C[C@H](C)[C@@H](C)C1", "barrier": 2.91, "reaction_energy": -0.46, "error": 0.09}]}

{"reactant": "CCC1NCCO1", "reactions_ev": [{"product": "CC/C=N/CCO", "barrier": 2.51, "reaction_energy": 0.23, "error": 0.02}, {"product": "C/C=C/NCCO", "barrier": 2.57, "reaction_energy": 0.44, "error": 0.02}, {"product": "CC/C=N\\CCO", "barrier": 2.58, "reaction_energy": 0.37, "error": 0.02}, {"product": "CCC1[NH2+]C[CH-]O1", "barrier": 3.63, "reaction_energy": 3.2, "error": 0.02, "type": "hydrogen shift"}, {"product": "C=CNC(O)CC", "barrier": 3.68, "reaction_energy": 0.13, "error": 0.02}, {"product": "C=O.CC/C=N/C", "barrier": 4.21, "reaction_energy": 1.18, "error": 0.02, "type": "loss of formaldehyde"}, {"product": "C/C=C/OCCN", "barrier": 4.24, "reaction_energy": 0.68, "error": 0.02}]}

{"reactant": "N/C(=C\\F)CC=S", "reactions_ev": [{"product": "F/C=C1/CC(S)N1", "barrier": 1.97, "reaction_energy": 0.52, "error": 0.02}, {"product": "NC1=CCSC1F", "barrier": 2.01, "reaction_energy": -0.9, "error": 0.02}, {"product": "C=CS.N=C=CF", "barrier": 2.56, "reaction_energy": 1.84, "error": 0.02}, {"product": "N=C1CCSC1F", "barrier": 2.58, "reaction_energy": -0.82, "error": 0.09}, {"product": "N[C@H]1C=CS[C@H]1F", "barrier": 2.66, "reaction_energy": -0.67, "error": 0.02}]}

{"reactant": "CN1OSC1=O", "reactions_ev": [{"product": "CN1C(=O)S1=O", "barrier": 1.22, "reaction_energy": -0.68, "error": 0.09, "type": "[1,2] shift of a group"}, {"product": "C/N=C(/[O-])[S+]=O", "barrier": 1.22, "reaction_energy": 0.55, "error": 0.09, "type": "ring opening"}, {"product": "O=C1NCOS1", "barrier": 2.68, "reaction_energy": -2.02, "error": 0.02}]}

{"reactant": "B[C@]1(CO)CC[C@H]1C", "reactions_ev": [{"product": "C[C@H]1B[C@@H](CO)CC1", "barrier": 0.84, "reaction_energy": -1.1, "error": 0.03}]}

{"reactant": "CNSCC1NC1=S", "reactions_ev": [{"product": "CN[S+]1CC1C(=N)[S-]", "barrier": 0.96, "reaction_energy": 0.38, "error": 0.02}, {"product": "CNSCCN=C=S", "barrier": 1.95, "reaction_energy": -1.46, "error": 0.02}, {"product": "CN.S=CC1NC1=S", "barrier": 2.18, "reaction_energy": 0.51, "error": 0.03, "type": "loss of methylamine"}, {"product": "CNSCC1N=C1S", "barrier": 2.47, "reaction_energy": 0.1, "error": 0.02, "type": "[1,3] hydrogen shift"}, {"product": "CNSCC(=N)C=S", "barrier": 2.91, "reaction_energy": -0.69, "error": 0.02}]}